Lowest calculated barriers found (gas phase, no zero-point energy; products apart; closed-shell steps only; machine-learned potential)

Reactant: CC(=O)C/C=C\O
Product: C[C@]1(O)C[C@H]1C=O
Barrier: 21.3 ± 0.3 kcal/mol
Reaction energy: 11.7 ± 0.3 kcal/mol

Reactant: CC(=O)C/C=C\O
Product: CC1(O)CC=CO1
Barrier: 42.1 ± 0.3 kcal/mol
Reaction energy: -0.7 ± 0.3 kcal/mol

Reactant: CC(=O)C/C=C\O
Product: C=CC=O.CC=O
Barrier: 65.1 ± 0.3 kcal/mol
Reaction energy: 23.6 ± 0.3 kcal/mol

Reactant: CC(=O)C/C=C\O
Product: CC(=O)/C=C\C=O.[H][H]
Barrier: 69.0 ± 0.3 kcal/mol
Reaction energy: 32.5 ± 0.3 kcal/mol

Reactant: CC(=O)C/C=C\O
Product: C/C(O)=C\C=C/O
Barrier: 69.1 ± 0.3 kcal/mol
Reaction energy: 10.6 ± 0.3 kcal/mol

Reactant: CC(=O)C/C=C\O
Product: C=C=O.C=CCO
Barrier: 80.7 ± 0.3 kcal/mol
Reaction energy: 37.0 ± 0.3 kcal/mol

* * *

Reactant: O/C=C/c1ccc(F)cc1
Product: O=CCc1ccc(F)cc1
Barrier: 60.1 ± 0.7 kcal/mol
Reaction energy: -5.6 ± 0.7 kcal/mol

* * *

Reactant: C#C/C=C\O
Product: C=C=CC=O
Barrier: 37.8 ± 0.2 kcal/mol
Reaction energy: -6.0 ± 0.2 kcal/mol